Calculated reaction energies (gas phase, no zero-point energy; products apart; ±3 kJ/mol)

product, reaction energy (kJ/mol)

N#CC(O)/C=C/C(=O)C(=O)O
N#C[C@@H]1O[C@@H]1/C=C(\O)C(=O)O	39
O=C/C=C/C(=O)C(=O)O.[C-]#[NH+]	120
N#C[C@@H]1O[C@H]1CC(=O)C(=O)O	46
O=C(O)C(=O)/C=C/C1(O)C=N1	127
N#C[C@@H](O)C[C@H]1OC(=O)C1=O	29
N#CC=C=CC(=O)C(=O)O.O	90